Computed reactions, easiest found (gas phase, electronic energies; relative to separate molecules; machine-learned potential, ±0.6 kcal/mol)

reaction, barrier, reaction energy (kcal/mol)
Cc1[nH+]cc([O-])o1.F -> CC1(F)NCC(=O)O1 | 12.5 | -30.2
Cc1[nH+]cc([O-])o1.F -> CC(=N)O/C(O)=C/F | 48.2 | +11.8
Cc1[nH+]cc([O-])o1.F -> CC(=O)NC(F)C=O | 53.8 | -17.3